Easiest reactions found, calculated (gas phase, electronic energies; reactants and products apart; ±2 kJ/mol)

Reactant: OC(Br)Br.[C-]#[N+]NC=O
Product: O=CNN[C]OC(Br)Br
Reaction energy: -30 kJ/mol
Barrier: 198 kJ/mol

Reactant: OC(Br)Br.[C-]#[N+]NC=O
Product: N#CC(O)(Br)Br.N=CO
Reaction energy: -155 kJ/mol
Barrier: 270 kJ/mol


Reactant: C=C=C(C)/C=C/[SiH3]
Product: C#C/C(C)=C\C[SiH3]
Reaction energy: +4 kJ/mol
Barrier: 208 kJ/mol

Reactant: C=C=C(C)/C=C/[SiH3]
Product: C#C[SiH3].CC#CC
Reaction energy: +134 kJ/mol
Barrier: 261 kJ/mol

Reactant: C=C=C(C)/C=C/[SiH3]
Product: C=C=C(C)C1C[SiH2]1
Reaction energy: +51 kJ/mol
Barrier: 321 kJ/mol